Computed barriers and reaction energies (gas phase, no zero-point energy; reactants and products apart; ±0.8 kcal/mol)

CSC(=[S:3])[SH:4].N[C:1]1=[CH:2]CCP1 → CSC([S:3][C@@H:2]1CCP[C@H:1]1N)=[S:4] (addition): broken S4–H5; formed C1–H5, C2–S3; ΔE = -17.7 kcal/mol   activation energy 25.3 kcal/mol

C1C[CH:2]=C([NH2:1])P1.CS[C:3](S)=[S:4] → CS[C@@H:3](S)[S:4][C@@H:2]1CCPC1=[NH:1] (addition): broken N1–H5; formed C2–S4, H5–C3; ΔE = -8.1 kcal/mol   activation energy 26.8 kcal/mol

C1C[CH:2]=C([NH2:1])P1.S=C(S)S[CH3:3] → C1C[CH2:2]C(=[NH:1])P1.S=C(S)S[CH3:3] (exchange): broken N1–H4, C3–H5; formed C2–H5, H4–C3; ΔE = -2.0 kcal/mol   activation energy 47.5 kcal/mol

CS[C:2](S)=[S:3].NC1=CCC[PH:1]1 → CS[C:2](S)([P:1]1CCC=C1N)[SH:3] (addition): broken P1–H4; formed P1–C2, H4–S3; ΔE = -14.9 kcal/mol   activation energy 48.1 kcal/mol